Computed reactions, easiest found (gas phase, no zero-point energy; products apart; closed-shell steps only)

{"reactant": "C=C(O)/N=C(\\Cl)[SiH2]ON", "reactions_kj_mol": [{"product": "NO[SiH2]C1(Cl)CC(O)=N1", "reaction_energy": -6, "barrier": 168, "error": 3, "type": "ring closure (ring of 4)"}, {"product": "C=C=O.N=C(Cl)[SiH2]ON", "reaction_energy": 56, "barrier": 177, "error": 3, "type": "loss of ketene"}, {"product": "C=C(O)/N=C(\\Cl)[SiH](N)O", "reaction_energy": -316, "barrier": 199, "error": 3}, {"product": "C=C(O)/N=C(\\Cl)O[SiH2]N", "reaction_energy": -274, "barrier": 208, "error": 9}, {"product": "C/C(O)=N\\C(Cl)=[SiH]/ON", "reaction_energy": 73, "barrier": 245, "error": 3, "type": "[1,5] hydrogen shift"}]}